Calculated reactions (gas phase, electronic energies; products apart; from a machine-learned potential, ±0.7 kcal/mol)

reactant: C[SiH:1]1C(C#N)=CC[CH2:3][C:2]1=O
product: C[SiH:1]1C(C#N)=CC[CH2:3]1.[O+]#[C-:2]
bonds: broken Si1–C2, C2–C3; formed Si1–C3
barrier: 48 kcal/mol
reaction energy: -2 kcal/mol

reactant: C[SiH:1]1C(C#N)=CCCC1=[O:2]
product: C[Si:1]1=C([OH:2])CCC=C1C#N
bonds: broken Si1–H3; formed O2–H3
barrier: 65 kcal/mol
reaction energy: 30 kcal/mol

reactant: C[SiH]1C(C#N)=C[CH2:3][CH2:2][C:1]1=O
product: C[SiH](/C(C#N)=C\[CH:3]=[CH2:2])[CH:1]=O
bonds: broken C1–C2, C3–H4; formed C1–H4
barrier: 65 kcal/mol
reaction energy: 24 kcal/mol

reactant: C[SiH:1]1C(=O)CC[CH:2]=C1C#N
product: C[Si:1]1=C(C#N)[CH2:2]CCC1=O
bonds: broken Si1–H3; formed C2–H3
barrier: 74 kcal/mol
reaction energy: 15 kcal/mol

reactant: C[SiH]1C(=O)C[CH2:1]C=C1C#[N:2]
product: C[SiH]1C(=O)C[CH:1]=CC1=C=[NH:2]
bonds: broken C1–H3; formed N2–H3
barrier: 94 kcal/mol
reaction energy: 20 kcal/mol